Isomers, calculated energies in kJ/mol (gas phase, no zero-point energy; best shapes found; ±3 kJ/mol)

isomer,energy
CC1=N[C@H]2CC[C@@H](C1)C2,0
CC(C)=NC1C=CCC1,84
C=C/C=C(\C)N=C(C)C,115
C=C(C)/N=C/C=C\CC,134
C=C(C)/N=C\C=C/CC,145
CC(C)N1[C@H]2C=CC[C@H]21,151